Calculated reactions, lowest barriers found (electronic energies, gas phase; relative to separate molecules; products apart, ions in contact; closed-shell steps only)

# CCCC(C)(F)C(C)(F)F

| product | barrier (kcal/mol) | reaction energy (kcal/mol) | kind |
|---|---|---|---|
| C=C(CCC)C(C)(F)F.F | 63.6 ± 0.7 | 17.2 ± 0.7 | loss of hydrogen fluoride |
| CC/C=C(/C)C(C)(F)F.F | 67.0 ± 0.7 | 16.8 ± 0.7 | loss of hydrogen fluoride |
| C=C(F)C(C)(F)CCC.F | 67.0 ± 0.7 | 23.8 ± 0.7 | loss of hydrogen fluoride |

---

# CC(C)=C(CCl)/C(C)=C/NN

| product | barrier (kcal/mol) | reaction energy (kcal/mol) | kind |
|---|---|---|---|
| C=C(C)/C(CCl)=C(/C)CNN | 40.0 ± 0.8 | 6.0 ± 0.8 | [1,5] hydrogen shift |
| CC(C)=C(CCl)C(C)/C=N/N | 63.4 ± 0.8 | -6.5 ± 0.8 | [1,3] hydrogen shift |
| CC1=C(CCl)[C@@H](C)C[C@@H]1NN | 76.0 ± 0.8 | -16.6 ± 0.8 |  |

---

# CC[C@@H](CBr)[C@](C)(CC)SC

| product | barrier (kcal/mol) | reaction energy (kcal/mol) | kind |
|---|---|---|---|
| C=C(CC)C(CC)CBr.CS | 64.6 ± 0.8 | 17.2 ± 0.8 | loss of methanethiol |

---

# CO[C@@](F)(C(=O)Cl)[C@@H](C)N

| product | barrier (kcal/mol) | reaction energy (kcal/mol) | kind |
|---|---|---|---|
| CO[C@@]1(F)C(=O)N[C@@H]1C.Cl | 28.4 ± 0.7 | 10.7 ± 0.7 | loss of hydrogen chloride |
| CC=N.CO/C(F)=C(/O)Cl | 51.7 ± 0.7 | 50.0 ± 0.7 |  |
| CO[C@@](F)(Cl)[C@@H](C)N.[C-]#[O+] | 55.0 ± 0.7 | 3.1 ± 0.7 | loss of carbon monoxide |
| CO/C(C(=O)Cl)=C(/C)N.F | 61.9 ± 0.7 | 6.0 ± 0.7 | loss of hydrogen fluoride |
| C=CC(F)(OC)C(=O)Cl.N | 74.3 ± 0.7 | 21.0 ± 0.7 | loss of ammonia |

---

# CCS/C(C)=N\N(C)C

| product | barrier (kcal/mol) | reaction energy (kcal/mol) | kind |
|---|---|---|---|
| CC[N+](C)(C)/N=C(/C)[S-] | 47.6 ± 0.6 | 7.4 ± 0.6 | [1,4] shift of a group |
| C/C=N\N(C)C.CC=S | 74.0 ± 0.6 | 27.1 ± 0.6 |  |

---

# C=NC(COOC)N=O

| product | barrier (kcal/mol) | reaction energy (kcal/mol) | kind |
|---|---|---|---|
| COOC/C=N\CN=O | 25.8 ± 2.1 | 1.9 ± 0.6 | [1,3] shift of a group |
| C#N.COOC/C=N/O | 38.4 ± 0.6 | -14.2 ± 0.6 | loss of hydrogen cyanide |
| C=NC=[N+]=O.C=O.C[O-] | 43.6 ± 2.2 | 15.0 ± 2.1 |  |

---

# CC(Cl)=C(O)O.N#CC(N)C#N

| product | barrier (kcal/mol) | reaction energy (kcal/mol) | kind |
|---|---|---|---|
| C[C@@](Cl)(C(=N)[C@H](N)C#N)C(=O)O | 16.5 ± 0.9 | -31.9 ± 0.8 | addition |
| CC(Cl)C(O)(O)N=C=C(N)C#N | 32.5 ± 0.8 | -4.0 ± 0.8 | addition |
| C[C@@](Cl)(/N=C/[C@@H](N)C#N)C(=O)O | 38.4 ± 0.9 | -29.5 ± 0.8 | addition |

---

# C=NC(=C)NCBr

| product | barrier (kcal/mol) | reaction energy (kcal/mol) | kind |
|---|---|---|---|
| Br.C=NC(=C)N=C | 29.8 ± 0.5 | 22.6 ± 0.5 | loss of hydrogen bromide |
| BrCNC1=NCC1 | 33.7 ± 0.5 | -2.2 ± 0.5 | ring closure (ring of 4) |
| C=[NH+]C(=C)[N-]CBr | 42.0 ± 0.5 | 30.6 ± 0.5 | [1,5] shift of a group |
| C=C=NC.N=CBr | 53.2 ± 0.5 | 26.6 ± 0.5 |  |
| C=N/C(C)=N\CBr | 63.2 ± 0.5 | -0.7 ± 0.5 | [1,3] hydrogen shift |